Calculated reactions, lowest barriers found (gas phase, no zero-point energy; closed-shell steps only; machine-learned potential, ±0.7 kcal/mol)

product, barrier, reaction energy (kcal/mol)

Reactions of CNCC(=O)/C=C(\N)CO
CNCC(O)=C=C(N)CO	74.4	35.4